Computed reactions, easiest found (electronic energies, gas phase; relative to the pair in contact; from a machine-learned potential, ±1.1 kcal/mol)

C=[N+]([O-])[O-].O=C1C=CC(=O)C(CCO)=C1

| product | barrier (kcal/mol) | reaction energy (kcal/mol) | kind |
|---|---|---|---|
| O=C1C=CC([O-])=CC1(CCO)C[N+](=O)[O-] | 6.2 | -10.7 | addition |